Calculated relative energies of isomers, kJ/mol (gas phase, electronic energies; best shapes found; machine-learned potential, ±1.5 kJ/mol)

| isomer | energy |
|---|---|
| CC1(C)CCCCC1O | 0 |
| CCCC(=O)C(C)(C)C | 19 |
| CC(C)(C)CCCC=O | 46 |
| CC(C)(C)C1CCCO1 | 46 |
| C=CCC(O)C(C)(C)C | 84 |
| CC(C)(C)/C=C\CCO | 103 |

| isomer | energy |
|---|---|
| CC/C=C(P)/C(C)=N/C | 0 |
| C/C=C/C(P)/C(C)=N/C | 10 |
| C=N[C@@]1(C)[C@H](P)[C@H]1CC | 49 |
| C=N[C@@]1(C)[C@@H](P)[C@@H]1CC | 49 |